Computed reactions, easiest found (gas phase, no zero-point energy; reactants and products apart; closed-shell steps only; from a machine-learned potential)

CSC(N)C(=O)F

| product | barrier (eV) | reaction energy (eV) |
|---|---|---|
| C=S.N/C=C(/O)F | 2.26 ± 0.02 | 2.18 ± 0.02 |
| CSC(N)=C=O.F | 2.67 ± 0.02 | 1.39 ± 0.02 |
| C[NH2+]C([S-])C(=O)F | 3.13 ± 0.02 | 0.97 ± 0.02 |

* * *

C=C=C(NC)C(N)CN

| product | barrier (eV) | reaction energy (eV) |
|---|---|---|
| C=C/C(=C/N)NC.C=N | 1.84 ± 0.03 | 0.30 ± 0.03 |
| CNC1=CCNCC1N | 3.12 ± 0.03 | -1.19 ± 0.03 |
| C=C=C(/C=C/N)NC.N | 3.49 ± 0.03 | 0.49 ± 0.03 |

* * *

C/C(C=S)=C\C=S

| product | barrier (eV) | reaction energy (eV) |
|---|---|---|
| C=C(C=S)/C=C\S | 1.26 ± 0.02 | 0.29 ± 0.02 |
| CC1=CSC1C=S | 1.44 ± 0.09 | 0.33 ± 0.02 |
| CC(=C=S)/C=C\S | 2.58 ± 0.02 | 0.36 ± 0.02 |
| C/C(C=C=S)=C/S | 2.62 ± 0.02 | 0.25 ± 0.02 |
| CC(=C=CS)C=S | 2.84 ± 0.02 | 0.72 ± 0.02 |

* * *

CC/C=N/NN.COCNC=N

| product | barrier (eV) | reaction energy (eV) |
|---|---|---|
| CCC(NNN)N(C=N)COC | 1.76 ± 0.04 | -0.45 ± 0.04 |

* * *

C/C=C(/Cl)C(F)(Cl)CC

| product | barrier (eV) | reaction energy (eV) |
|---|---|---|
| C=C/C(Cl)=C(/F)CC.Cl | 2.09 ± 0.03 | 0.67 ± 0.03 |
| C/C=C(F)/C(Cl)=C\C.Cl | 2.27 ± 0.03 | 0.67 ± 0.03 |
| C/C=C(Cl)/C(Cl)=C\C.F | 2.92 ± 0.03 | 0.47 ± 0.03 |
| C=C/C(Cl)=C(/F)Cl.CC | 3.75 ± 0.03 | 1.17 ± 0.03 |

* * *

CN1C=NCNC1=C=O

| product | barrier (eV) | reaction energy (eV) |
|---|---|---|
| C=NC1C(=O)C(=N)N1C | 1.94 ± 0.03 | -0.07 ± 0.03 |
| CN1C=NC=[NH+]/C1=C/[O-] | 2.46 ± 0.03 | 0.12 ± 0.03 |
| C=N/C=N/C.N=C=C=O | 2.82 ± 0.03 | 2.23 ± 0.03 |
| CN/C=N\CN=C=C=O | 2.91 ± 0.09 | 1.20 ± 0.03 |

* * *

F/C=C1\CCCNN1

| product | barrier (eV) | reaction energy (eV) |
|---|---|---|
| N=CCCC(=N)CF | 2.17 ± 0.03 | -0.76 ± 0.02 |
| FCC1=NNCCC1 | 2.29 ± 0.02 | -0.63 ± 0.02 |
| C=CC/C(=C\F)NN | 3.48 ± 0.02 | 0.68 ± 0.02 |
| FCC12CCCN1N2 | 3.52 ± 0.03 | 0.02 ± 0.02 |

* * *

[BH3-]N(C#[NH+])CC(=O)OC

| product | barrier (eV) | reaction energy (eV) |
|---|---|---|
| BN(C=N)CC(=O)OC | 0.76 ± 0.03 | -1.81 ± 0.03 |
| [BH3-][N+](=C=[NH2+])/C=C(\[O-])OC | 3.05 ± 0.03 | 1.13 ± 0.03 |
| CO.[BH3-]N(C#[NH+])C=C=O | 3.42 ± 0.03 | 2.23 ± 0.03 |